Lowest calculated barriers found (gas phase, no zero-point energy; reactants and products apart; closed-shell steps only)

Start: O=C1N=CC(F)C1=O

| product | barrier (kJ/mol) | reaction energy (kJ/mol) | kind |
|---|---|---|---|
| O=C=N/C=C/F.[C-]#[O+] | 108 ± 2 | -20 ± 2 | retro-[4+1] cycloaddition |
| O=C=N/C=C(/F)C=O | 280 ± 2 | -25 ± 2 |  |
| O=C=CC(F)N=C=O | 284 ± 9 | -42 ± 2 |  |
| O=C1C(=O)C2(F)CN12 | 292 ± 9 | 120 ± 2 |  |
| O=C1N=CC(F)=C1O | 354 ± 2 | 0 ± 2 | [1,3] hydrogen shift |
| O=C1C(F)=CN=C1O | 354 ± 2 | 14 ± 2 | [1,5] hydrogen shift |

Start: C/C=C(\C)CC.O=C1CC1CBr

| product | barrier (kJ/mol) | reaction energy (kJ/mol) | kind |
|---|---|---|---|
| C/C=C(/C)[C@H](C)[C@@]1(O)C[C@@H]1CBr | 90 ± 4 | -122 ± 4 | addition |
| CCC(C)(CC)OC1=C(CBr)C1 | 185 ± 4 | 6 ± 4 | addition |

Start: CC1OCOOS1

| product | barrier (kJ/mol) | reaction energy (kJ/mol) | kind |
|---|---|---|---|
| CC(=S)OC[OH+][O-] | 256 ± 2 | 109 ± 2 |  |

Start: C/N=C/C1CC(=O)O1

| product | barrier (kJ/mol) | reaction energy (kJ/mol) | kind |
|---|---|---|---|
| C=C/C=N/C.O=C=O | 166 ± 2 | -64 ± 2 | retro-[2+2] cycloaddition |
| C/N=C/C=O.C=C=O | 246 ± 2 | 123 ± 2 | retro-[2+2] cycloaddition |